Calculated start, saddle point and product (gas phase, no zero-point energy; ±3 kJ/mol)

C=C(O)/C(=C/S)C(C)C → CC(C)C1=C(O)CC1S (ring closure (ring of 4))

Reactant (Å):
C -0.899 1.302 -2.354
C -0.100 1.242 -1.286
O 1.038 2.012 -1.259
C -0.307 0.351 -0.127
C -1.512 0.387 0.468
S -2.046 -0.653 1.779
C 0.863 -0.539 0.260
C 0.527 -2.019 0.077
C 1.385 -0.252 1.668
H -0.690 1.991 -3.157
H -1.744 0.636 -2.429
H 1.342 2.083 -0.353
H -2.250 1.086 0.103
H -3.147 0.047 2.064
H 1.667 -0.307 -0.441
H 1.411 -2.629 0.266
H -0.254 -2.343 0.763
H 0.185 -2.215 -0.939
H 0.643 -0.487 2.428
H 2.274 -0.853 1.864
H 1.658 0.798 1.786

Transition state (Å), 142 kJ/mol above it:
C -1.354 1.123 -1.930
C -0.022 0.955 -1.473
O 1.038 1.455 -2.167
C -0.050 0.341 -0.244
C -1.407 0.580 0.159
S -2.350 -0.682 0.947
C 1.031 -0.439 0.450
C 0.860 -1.949 0.269
C 1.152 -0.075 1.928
H -1.632 1.997 -2.514
H -1.961 0.244 -2.079
H 1.794 1.508 -1.578
H -1.751 1.582 0.355
H -3.264 0.114 1.511
H 1.970 -0.162 -0.044
H 1.712 -2.483 0.692
H -0.039 -2.298 0.778
H 0.777 -2.209 -0.785
H 0.236 -0.334 2.459
H 1.976 -0.618 2.391
H 1.327 0.992 2.057

Product (Å), at 10 kJ/mol:
C -1.493 1.161 -1.461
C -0.048 0.786 -1.549
O 0.781 1.000 -2.592
C 0.060 0.266 -0.315
C -1.392 0.586 -0.010
S -2.396 -0.880 0.359
C 1.149 -0.342 0.506
C 1.077 -1.871 0.501
C 1.100 0.194 1.935
H -1.713 2.227 -1.518
H -2.169 0.600 -2.105
H 1.654 0.663 -2.370
H -1.543 1.328 0.774
H -3.553 -0.239 0.562
H 2.104 -0.046 0.060
H 1.900 -2.293 1.079
H 0.141 -2.210 0.946
H 1.129 -2.264 -0.513
H 0.152 -0.076 2.403
H 1.904 -0.231 2.534
H 1.194 1.280 1.954

Changing bonds at start, saddle and product (Å; atoms numbered as listed): C1–C5 3.03, 2.16, 1.56